Calculated reactions and barriers (electronic energies, gas phase; machine-learned potential)

C[S+]1SC(=[C:1]=C[SiH3:2])C[BH-]1S → C[S+]1S/C(=[CH:1]\C=[SiH2:2])C[BH-]1S ([1,3] hydrogen shift): broken Si2–H3; formed C1–H3; activation energy 52.0 ± 0.7 kcal/mol; ΔE = 3.4 ± 0.7 kcal/mol

C[S+:1]1[BH-](S)CC(=C=[CH:3][SiH3])[S:2]1 → C[SH+:1][BH-](S)CC(C#[C:3][SiH3])=[S:2] (rearrangement): broken S1–S2, C3–H4; formed S1–H4; activation energy 60.4 ± 0.7 kcal/mol; ΔE = 13.3 ± 0.7 kcal/mol

[SiH3]C=C=C1C[BH-](S)[S+:2]([CH3:1])[S:3]1 → [SiH3]C=C=C(C[BH-](S)[S+:2]=[CH2:1])[SH:3] (rearrangement): broken C1–H4, S2–S3; formed S3–H4; activation energy 62.9 ± 2.1 kcal/mol; ΔE = 29.3 ± 0.7 kcal/mol